Calculated relative energies of isomers, kJ/mol (gas phase, no zero-point energy; best shapes found; ±2 kJ/mol)

isomer,energy
C[C@@H]1CCO[Si@H]1N,0
C=C[C@@H](C)[Si@H](N)O,15
CCC(C)[Si](N)=O,26
CC(CC=O)[SiH2]N,165
CCCCO[SiH]=N,166
C[C-]1CCO[SiH]1[NH3+],262
C[C-]1CC[OH+][SiH]1N,311

---

isomer,energy
C=C1ON[C@@]2(C)N[C@@H]12,0
C=C/N=C/C(=C)ON,25
C=C=N/C=C(\C)ON,47
C=C(ON)C1N=C1C,82
C=C1[C@@H]2N1[C@]2(C)ON,158

---

isomer,energy
F[C@@H]1C[C@H](Br)CS1,0
F[C@@H]1CC[C@H](Br)S1,2
F[C@H]1CS[C@@H](Br)C1,8
FC(Br)CCC=S,74
FC(S)C/C=C/Br,84
F/C=C\CC(S)Br,89

---

isomer,energy
COC(C)(O)C(=O)NN,0
CO[C@@]1(C)O[C@@]1(O)NN,144
CO[C@@]1(O)C[C@]1(O)NN,180